Loss of hydrogen bromide, calculated barrier (gas phase, electronic energies; closed-shell steps only)

(barrier; kJ/mol)
C=CCC1(Br)CCS1>>Br.C=C/C=C1\CCS1  141 ± 2
COC(=O)C(C)(Br)SC>>Br.C=C(SC)C(=O)OC  163 ± 3
COC(=O)C(C)(Br)SC>>Br.C=[S+]/C(C)=C(/[O-])OC  188 ± 3
O=C(OBr)C1(Br)CN1>>Br.O=C(OBr)C1=NC1  209 ± 2
C[C@H]1CC[C@H](Br)C1=S>>Br.CC1CC=CC1=S  210 ± 9
C/C(Br)=C(\C)CF>>Br.C=C=C(C)CF  259 ± 2